Calculated reactions (gas phase, electronic energies; machine-learned potential)

reactant: C[C@@H](P)C[C@@](C)(N)O
product: CC(=O)CC(C)P.N
barrier: 41 ± 1 kcal/mol

reactant: C[C@@H](P)C[C@@](C)(N)O
product: C/C(N)=C/C(C)P.O
barrier: 54 ± 1 kcal/mol

reactant: C[C@@H](P)C[C@@](C)(N)O
product: C[C@@H]1C[C@](C)(O)NP1.[H][H]
barrier: 67 ± 1 kcal/mol

reactant: C[C@@H](P)C[C@@](C)(N)O
product: C=C(O)CC(C)P.N
barrier: 74 ± 1 kcal/mol

reactant: C[C@@H](P)C[C@@](C)(N)O
product: CC(C)P.CC(N)=O
barrier: 77 ± 1 kcal/mol

reactant: C[C@@H](P)C[C@@](C)(N)O
product: C.CC(P)CC(N)=O
barrier: 79 ± 1 kcal/mol

reactant: NC1(N)CC1N=O
product: N=C(N)C/C=N\O
barrier: 4 ± 1 kcal/mol

reactant: NC1(N)CC1N=O
product: N=C(N)C/C=[NH+]/[O-]
barrier: 6 ± 1 kcal/mol

reactant: NC1(N)CC1N=O
product: NC1(N)C=NOC1
barrier: 32 ± 2 kcal/mol

reactant: NC1(N)CC1N=O
product: N[C@@]12C[C@@H]1N(O)N2
barrier: 62 ± 1 kcal/mol

reactant: CC(F)C1=C(S)CC1
product: C/C=C1\CCC1=S.F
barrier: 34 ± 1 kcal/mol

reactant: CC(F)C1=C(S)CC1
product: C=C(S)C(=C)C(C)F
barrier: 36 ± 1 kcal/mol

reactant: CC(F)C1=C(S)CC1
product: C[C@@H](F)[C@H]1CCC1=S
barrier: 48 ± 1 kcal/mol

reactant: CC(F)C1=C(S)CC1
product: C[C@@H](F)[C@@H]1CCC1=S
barrier: 53 ± 1 kcal/mol

reactant: CC(F)C1=C(S)CC1
product: C/C=C1/CC=C1S.F
barrier: 63 ± 1 kcal/mol

reactant: CC(F)C1=C(S)CC1
product: C.F/C=C1\CCC1=S
barrier: 70 ± 1 kcal/mol

reactant: CC(F)C1=C(S)CC1
product: C.F/C=C1/CCC1=S
barrier: 75 ± 1 kcal/mol

reactant: C=C=CNCN
product: C=C1[CH-]NC[NH2+]1
barrier: 37 ± 1 kcal/mol

reactant: C=C=CNCN
product: C=CC=N.C=N
barrier: 44 ± 1 kcal/mol

reactant: C=C=CNCN
product: C#CC.N=CN
barrier: 50 ± 1 kcal/mol

reactant: C=C=CNCN
product: C=C/C=N/CN
barrier: 52 ± 1 kcal/mol

reactant: C=C=CNCN
product: C=C=CN=C.N
barrier: 53 ± 1 kcal/mol

reactant: C=C=CNCN
product: C=C=CN.C=N
barrier: 62 ± 1 kcal/mol

reactant: CP/C(O)=C(\C)CC(C)O
product: C=C(C)C(O)PC.CC=O
barrier: 50 ± 1 kcal/mol

reactant: CP/C(O)=C(\C)CC(C)O
product: CPC(=O)[C@@H](C)C[C@@H](C)O
barrier: 55 ± 1 kcal/mol

reactant: CP/C(O)=C(\C)CC(C)O
product: CP=C=C(C)CC(C)O.O
barrier: 58 ± 1 kcal/mol

reactant: CP/C(O)=C(\C)CC(C)O
product: C/P=C(\O)[C@@H](C)C[C@H](C)O
barrier: 61 ± 1 kcal/mol

reactant: CP/C(O)=C(\C)CC(C)O
product: C=C(C)C(O)PC.C=CO
barrier: 66 ± 1 kcal/mol

reactant: CP/C(O)=C(\C)CC(C)O
product: C/C=C\C(C)=C(/O)PC.O
barrier: 67 ± 1 kcal/mol

reactant: CCOC(C)(C)S
product: CC(C)=S.CCO
barrier: 39 ± 1 kcal/mol

reactant: CCOC(C)(C)S
product: C=C(C)OCC.S
barrier: 52 ± 1 kcal/mol

reactant: CCOC(C)(C)S
product: C=C(C)S.CCO
barrier: 70 ± 1 kcal/mol

reactant: CCOC(C)(C)S
product: C=C.CC(C)(O)S
barrier: 70 ± 1 kcal/mol

reactant: CCOC(C)(C)S
product: CCOC(C)CS
barrier: 83 ± 1 kcal/mol

reactant: CCOC(C)(C)S
product: C.CCOC(C)=S
barrier: 88 ± 2 kcal/mol

reactant: C=C(F)/C(C)=C(/S)C(C)O
product: C/C(F)=C(/C)[C@@]1(S)O[C@H]1C
barrier: 51 ± 1 kcal/mol

reactant: C=C(F)/C(C)=C(/S)C(C)O
product: C/C=C(S)/C(C)=C(/F)CO
barrier: 58 ± 1 kcal/mol

reactant: C=C(F)/C(C)=C(/S)C(C)O
product: CC/C(F)=C(C)\C(S)=C\O
barrier: 68 ± 1 kcal/mol

reactant: C=C(C=N)C(=N)C=N
product: C=C=CN.N#CC=N
barrier: 45 ± 1 kcal/mol

reactant: C=C(C=N)C(=N)C=N
product: C=C1C(C=N)=NC1N
barrier: 53 ± 2 kcal/mol

reactant: C=C(C=N)C(=N)C=N
product: N=CC1CN=CC1=N
barrier: 85 ± 1 kcal/mol

reactant: C=C(C=N)C(=N)C=N
product: C=CC=N.N#CC=N
barrier: 104 ± 1 kcal/mol

reactant: C=C(C=N)C(=N)C=N
product: C#N.C=CC(=N)C=N
barrier: 106 ± 1 kcal/mol